Computed reactions, easiest found (electronic energies, gas phase; products apart; closed-shell steps only)

C=C(C)C(=C)C1(P)CO1

| product | barrier (kJ/mol) | reaction energy (kJ/mol) | kind |
|---|---|---|---|
| C=C(C)C(=C)C(=P)CO | 200 ± 3 | -51 ± 3 |  |
| C=[O+][C-](P)C(=C)C(=C)C | 209 ± 9 | 162 ± 3 | ring opening |
| C=C(C)C(=C)C(P)C=O | 222 ± 9 | -86 ± 3 |  |
| C=C(C)[C@@]1(C)P[C@]12CO2 | 227 ± 9 | 25 ± 3 |  |
| C=C1[C@@H](C)CP[C@]12CO2 | 228 ± 3 | -79 ± 3 |  |
| C=C(C)/C(C)=C(\P)C=O | 268 ± 9 | -95 ± 3 |  |

NSP1CC1C(=O)F

| product | barrier (kJ/mol) | reaction energy (kJ/mol) | kind |
|---|---|---|---|
| O[C@@]1(F)NSP2C[C@H]21 | 183 ± 3 | 17 ± 2 |  |
| C=CC(=O)F.NP=S | 206 ± 9 | -58 ± 2 |  |
| NSP(F)CC=C=O | 207 ± 2 | -14 ± 2 |  |
| NP1SCC1C(=O)F | 238 ± 9 | -104 ± 2 |  |
| F.NSP1CC1=C=O | 260 ± 2 | 153 ± 2 | loss of hydrogen fluoride |
| NS/P=C/C=C(\O)F | 266 ± 2 | 90 ± 2 |  |

C=C(F)/N=C1\CC(CC)S1

| product | barrier (kJ/mol) | reaction energy (kJ/mol) | kind |
|---|---|---|---|
| CC[C@@H]1C[C@@]2(CC(F)=N2)S1 | 175 ± 3 | 36 ± 3 | ring closure (ring of 4) |
| C=C(F)N=C=S.C=CCC | 245 ± 3 | 76 ± 3 | retro-[2+2] cycloaddition |
| CCC1C=C(/N=C(/C)F)S1 | 262 ± 3 | -1 ± 3 | [1,5] hydrogen shift |
| C=C=NC1=CC(CC)S1.F | 269 ± 3 | 128 ± 3 | loss of hydrogen fluoride |
| C#C/N=C1\CC(CC)S1.F | 269 ± 3 | 137 ± 3 | loss of hydrogen fluoride |
| C=C(F)N1[C@@H]2[C@H](CC)S[C@@H]21 | 326 ± 9 | 137 ± 3 |  |

CO[C@@]1(C)C[C@@H](C)CS1

| product | barrier (kJ/mol) | reaction energy (kJ/mol) | kind |
|---|---|---|---|
| C=C(CC(C)CS)OC | 236 ± 3 | 66 ± 3 |  |
| C=C1CC(C)CS1.CO | 268 ± 3 | 72 ± 3 | loss of methanol |
| CO[C@@H](C)C[C@@H](C)C=S | 293 ± 9 | 84 ± 3 |  |

C=C(C)NCC(C)(O)O

| product | barrier (kJ/mol) | reaction energy (kJ/mol) | kind |
|---|---|---|---|
| CC1(O)CNC(C)(C)O1 | 191 ± 3 | -42 ± 3 |  |
| C=C(C)NCC(C)=O.O | 207 ± 3 | 41 ± 3 | loss of water |
| C=C(C)[NH2+][CH2-].CC(=O)O | 256 ± 3 | 299 ± 3 | loss of acetic acid |
| CC(C)=NCC(C)(O)O | 273 ± 3 | -12 ± 3 | [1,3] hydrogen shift |
| C=C([CH2-])[NH2+]CC(C)(O)O | 325 ± 3 | 266 ± 3 | [1,3] hydrogen shift |
| C.C=C(C)NCC(=O)O | 344 ± 3 | -1 ± 3 | loss of methane |
| C=C(C)NC.CC(=O)O | 354 ± 3 | 11 ± 3 | loss of acetic acid |

C[C@@H]1C[C@@](C)(N)SN1

| product | barrier (kJ/mol) | reaction energy (kJ/mol) | kind |
|---|---|---|---|
| CC(=N)CC(C)NS | 191 ± 2 | 45 ± 2 |  |